Ring closure (ring of 4), calculated barrier (gas phase, electronic energies; closed-shell steps only; from a machine-learned potential, ±0.6 kcal/mol)

barrier in kcal/mol
C=CC(=C)C(C)F → CC(F)C1=CCC1: 46.1
CC1CC(N=O)=CCN1 → C[C@@H]1CC2=NO[C@H]2CN1: 39.8
C=C(F)C12[CH-][S+]1O2 → F[C-]1CC2[S+]3OC123: 59.4
CC(C)=NC(C)=C(C)C → CC1=NC(C)(C)C1(C)C: 42.1
Cl/C=N\C1=COC1 → Cl[C@@H]1N=C2CO[C@@H]21: 63.4
C=C(C=S)OCC → CCOC1=CSC1: 34.8
C=C/C(=C(\O)SC=O)C(C)C → CC(C)C1=CCC1(O)SC=O: 48.4
C=C1ONC1=C=S → S=C1CC2=C1NO2: 53.2
CO/C=C(\C)C(=S)Br → COC1SC(Br)=C1C: 23.0
C=C/C=[NH+]/COC → COC[NH+]1C=CC1: 52.5
C=C(O)/C(N)=C(\C)F → CC1(F)CC(O)=C1N: 38.8
C=C=C(F)C(=C)O → C=C1CC(O)=C1F: 34.3